Lowest calculated barriers found (electronic energies, gas phase; reactants and products apart; machine-learned potential)

reactant: C/N=C\P.C=NBC
product: C=NC(P)CNBC
barrier: 38.3 ± 0.6 kcal/mol
reaction energy: -30.2 ± 0.6 kcal/mol

reactant: O=C1/C(=C\Cl)SC1O
product: O=CC(=O)/C(S)=C\Cl
barrier: 36.6 ± 0.6 kcal/mol
reaction energy: 2.9 ± 0.6 kcal/mol

reactant: O=C1/C(=C\Cl)SC1O
product: O=C1C(=S)[C@@H](Cl)[C@H]1O
barrier: 42.1 ± 0.6 kcal/mol
reaction energy: 10.4 ± 0.6 kcal/mol

reactant: O=C1/C(=C\Cl)SC1O
product: O=CC(=O)C(=S)CCl
barrier: 46.6 ± 0.6 kcal/mol
reaction energy: 2.0 ± 0.6 kcal/mol

reactant: O=C1/C(=C\Cl)SC1O
product: O=C=C=CCl.OC=S
barrier: 57.3 ± 2.1 kcal/mol
reaction energy: 31.1 ± 0.6 kcal/mol